Loss of ammonia: 6 computed examples (electronic energies, gas phase; products apart; closed-shell steps only; machine-learned potential, ±0.03 eV)

barrier, reaction energy in eV
- CN/N=C(\C#N)CN → C=C(C#N)/N=N/C.N: 2.64, 0.73
- CC(=O)NCC(=O)SCCN → C=CSC(=O)CNC(C)=O.N: 2.72, 0.70
- CC(=O)SCCN → C=CSC(C)=O.N: 2.73, 0.70
- CP(C)CC(=O)SCCN → C=CSC(=O)CP(C)C.N: 2.74, 0.71
- CC1=COCC=CC1(C)N → C=C1C=CCOC=C1C.N: 3.14, 0.29
- C[C@@]1(N)CO[C@@]1(C)Br → C=C1COC1(C)Br.N: 3.31, 0.87